Easiest reactions found, calculated (electronic energies, gas phase; products in contact; ±0.018 eV)

From COC(Cl)C[O-]

| product | barrier (eV) | reaction energy (eV) | kind |
|---|---|---|---|
| COC1CO1.[Cl-] | 0.06 | -0.94 | loss of chloride |
| [CH2-]OC(Cl)CO | 1.21 | +1.11 | [1,5] hydrogen shift |
| CO[C-](Cl)CO | 1.38 | +0.57 | [1,3] hydrogen shift |
| COCC=O.[Cl-] | 1.57 | -1.72 | loss of chloride |
| CO/C=C/O.[Cl-] | 2.58 | -1.66 | loss of chloride |